Lowest calculated barriers found (electronic energies, gas phase; reactants and products apart; from a machine-learned potential, ±3 kJ/mol)

CC(O)C#CCl.CNC(=O)F
  CC(C#CCl)OC(=O)F.CN   reaction energy 35 kJ/mol, activation energy 173 kJ/mol
  C/N=C(/F)O/C(=C/Cl)C(C)O   reaction energy -33 kJ/mol, activation energy 211 kJ/mol  (addition)
CN(C=O)[C@]1(CN)CC[Si@@H]1C
  CN1CO[Si@@]2(C)CC[C@@]12CN   reaction energy -61 kJ/mol, activation energy 182 kJ/mol
  C=N.CN(C=O)[C@@H]1CC[Si@@H]1C   reaction energy 112 kJ/mol, activation energy 463 kJ/mol